Computed reactions, easiest found (gas phase, electronic energies; reactants and products apart; from a machine-learned potential, ±3 kJ/mol)

# COC(=O)OCF.O=P(O)(O)O

| product | barrier (kJ/mol) | reaction energy (kJ/mol) |
|---|---|---|
| COC(O)(OCF)OP(=O)(O)O | 55 | +18 |
| COP(=O)(O)O.O=C(O)OCF | 137 | +6 |
| COC(=O)OP(=O)(O)O.OCF | 186 | +28 |

* * *

# C#[N+][O-].CCOC(=O)OC

| product | barrier (kJ/mol) | reaction energy (kJ/mol) |
|---|---|---|
| CCOC1(OC)OC=NO1 | 109 | -80 |
| COC(=O)OC(C)/C=N\O | 207 | -141 |

* * *

# C1C2NPON12.CB1COC1C

| product | barrier (kJ/mol) | reaction energy (kJ/mol) |
|---|---|---|
| C=[N+]=CNPO[B-]1(C)COC1C | 87 | -248 |
| CC1[O+]2C/N=C\NPO[B-]1(C)C2 | 96 | -282 |

* * *

# C/C(N)=C(\Br)OC(C)S

| product | barrier (kJ/mol) | reaction energy (kJ/mol) |
|---|---|---|
| CC(N)C(=O)Br.CC=S | 131 | +8 |
| C=CS.CC(N)C(=O)Br | 160 | +19 |
| C/C(N)=C(/O)Br.CC=S | 188 | +77 |
| C/C(N)=C(/O)Br.C=CS | 268 | +89 |